Calculated reaction path (gas phase, electronic energies; ±0.6 kcal/mol)

CCC(N)/C=C(\C)CO → C=C.CC(/C=C/N)CO (loss of ethylene)

Start (Å)
C 1.9 -0.6 -1.4
C 1.9 0.8 -0.7
C 0.4 1.2 -0.3
N 0.4 2.6 0.2
C -0.1 0.3 0.7
C -1.1 -0.6 0.5
C -1.8 -0.9 -0.8
C -1.6 -1.5 1.6
O -1.1 -1.1 2.9
H 2.9 -0.8 -1.7
H 1.5 -1.3 -0.8
H 1.3 -0.5 -2.3
H 2.5 0.8 0.2
H 2.3 1.6 -1.4
H -0.2 1.2 -1.2
H 0.9 3.2 -0.4
H 0.9 2.6 1.1
H 0.3 0.4 1.7
H -1.4 -0.3 -1.6
H -1.7 -1.9 -1.1
H -2.9 -0.7 -0.7
H -2.7 -1.4 1.7
H -1.3 -2.5 1.5
H -1.3 -0.2 3.1

Saddle point (Å), 59.6 kcal/mol above the start
C 1.6 -0.7 -1.0
C 1.7 0.7 -1.0
C -0.1 1.7 -0.1
N 0.4 2.9 0.4
C -0.4 0.6 0.8
C -0.7 -0.7 0.3
C -1.6 -0.8 -1.0
C -1.1 -1.8 1.3
O -0.3 -1.7 2.5
H 2.3 -1.2 -0.3
H 0.5 -0.9 -0.3
H 1.4 -1.2 -1.9
H 2.4 1.2 -0.3
H 1.5 1.3 -1.9
H -0.5 1.7 -1.0
H 0.8 3.5 -0.3
H 0.9 2.8 1.3
H -0.0 0.7 1.8
H -1.1 -0.2 -1.8
H -1.6 -1.8 -1.3
H -2.6 -0.4 -0.8
H -2.1 -1.8 1.4
H -0.8 -2.7 0.8
H -0.7 -1.0 3.0

Product (Å), 22.0 kcal/mol from the start
C 2.6 -0.9 -1.8
C 2.4 0.4 -1.6
C -0.7 1.8 0.4
N -0.5 3.0 0.9
C -0.2 0.6 0.9
C -0.5 -0.8 0.4
C -1.2 -0.8 -1.0
C -1.4 -1.6 1.4
O -0.8 -1.6 2.7
H 3.0 -1.5 -1.0
H 0.4 -1.3 0.3
H 2.3 -1.4 -2.7
H 2.7 0.9 -0.7
H 2.0 1.0 -2.4
H -1.3 1.8 -0.5
H -0.4 3.8 0.3
H 0.2 3.1 1.6
H 0.4 0.7 1.8
H -0.6 -0.2 -1.7
H -1.3 -1.8 -1.3
H -2.2 -0.3 -0.9
H -2.4 -1.1 1.4
H -1.5 -2.6 1.0
H -0.9 -0.8 3.1

Changing bonds at start, saddle and product (Å; atoms numbered as listed): C1–H11 1.09, 1.37, 3.01; C2–C3 1.53, 2.20, 3.93; C6–H11 3.01, 1.36, 1.09